Isomers, calculated energies in kJ/mol (gas phase, electronic energies; best shapes found; ±3 kJ/mol)

isomer,energy
OC1CCCSC1,0
C[C@@H]1C[C@@H](O)CS1,6
C[C@H]1SCC[C@@H]1O,6
CC(C)SCC=O,47
CSC(C)CC=O,53
CCCC(O)C=S,76
C/C=C/C(O)CS,83
C=CCC(O)CS,87

isomer,energy
CCCC1=CCCC(S)C1,0
C=C[C@@]1(C)CCC[C@H](S)C1,11
SC1CCCC2(CCC2)C1,20
CC1(CCCC=S)CCC1,110
CCCC1(CC=S)CCC1,113

isomer,energy
CN1CCCSC(=S)C1O,0
CCN(C)C1OCSC1=S,22
CN1CC[C@@]2(S)SCO[C@H]12,43
CCN(C)C1=C(S)SCO1,48
CCN(C)C(C=S)OC=S,86
CCN(C)C(=C=S)OCS,166

isomer,energy
CC1CC(=N)CCCN1,0
CC1C=C(N)CCCN1,8
C[C@@H]1C[C@@]2(N)CCCN12,19
C=C/C=C(/N)CCCN,48
C=CC/C(N)=C\C(C)N,60
C=NC(C)/C=C(/N)CC,62
CC1[C-]=C([NH3+])CCCN1,298

isomer,energy
CCNC(=O)CCF,0
CCOC(=N)C(C)F,56
CCOC(=N)CCF,70

isomer,energy
CC1=NC(C)(C)CO1,0
C=C(C)CNC(C)=O,7
C=C(C)COC(C)=N,75